Lowest calculated barriers found (gas phase, no zero-point energy; relative to the pair in contact)

# O=C1C=CC(=O)C(C2CCC2)=C1.[Br-]
1. O=C1C=CC([O-])=C/C1=C\CCCBr; reaction energy 43 ± 4 kJ/mol, activation energy 134 ± 4 kJ/mol
2. O=C1C=CC([O-])=C[C@]12CCC[C@H]2Br; reaction energy 45 ± 4 kJ/mol, activation energy 191 ± 4 kJ/mol
3. [CH2-]CC/C=C1/C(=O)C=CC(=O)C1Br; reaction energy 238 ± 10 kJ/mol, activation energy 256 ± 10 kJ/mol
4. [CH2-]CC(CBr)C1=CC(=O)C=CC1=O; reaction energy 157 ± 9 kJ/mol, activation energy 259 ± 9 kJ/mol